[1,2] shift of a group: 6 computed examples (electronic energies, gas phase)

barrier, reaction energy in kJ/mol
CC([C][O-])=S(C)(N)=O>>CS(=O)C(C)(N)[C-]=O  58 ± 4  -122 ± 3
C[C+](C)C(F)(F)F>>CC(C)(F)[C+](F)F  62 ± 2  +26 ± 2
CCN1SC(N)CC=C1S>>CC[N+]1([S-])C(S)=CCC1N  224 ± 3  +62 ± 3
CC(=S)[SiH2]C(C)N>>C[C]S[SiH2]C(C)N  167 ± 2  +152 ± 2
CC1=C[C@@H](Br)S[C@@H]1Br>>CC1=CC(Br)[S+](Br)[CH-]1  138 ± 9  +88 ± 2
CC1=C[C@@H](Br)S[C@@H]1Br>>CC1=C[CH-][S+](Br)C1Br  131 ± 9  +84 ± 2